Partners for C#CCC#N: lowest calculated barriers found (gas phase, electronic energies; relative to separate molecules; closed-shell steps only; ±0.5 kcal/mol)

| partner | products | barrier (kcal/mol) | reaction energy (kcal/mol) |
|---|---|---|---|
| hydroxyborane | C=C(BO)CC#N | 18.8 | -52.6 |
| 1,3-butadiene | N#CCC1=CCC=CC1 | 22.9 | -63.6 |
| isoprene | CC1=CCC=C(CC#N)C1 | 23.9 | -64.2 |
| 2-methoxybutadiene | COC1=CCC=C(CC#N)C1 | 26.6 | -63.7 |
| pyridine | N#CCC1=C[C@@H]2C=C[C@H]1N=C2 | 31.7 | -17.3 |
| hydroxylamine | [CH-]=C(CC#N)[NH2+]O | 32.8 | +25.1 |
| hydrogen chloride | C#CCC(=N)Cl | 37.8 | -5.8 |
| methanol | C=C(CC#N)OC | 44.7 | -38.9 |
| hydrazine | C#CCC(=N)NN | 46.9 | -19.7 |
| water | N#CC/C=C/O | 50.2 | -30.5 |